Computed reactions, easiest found (electronic energies, gas phase; products apart; from a machine-learned potential, ±0.6 kcal/mol)

Start: CC/C(N)=N\C(O)(O)CCl
* CCC(=N)N.O=C(O)CCl, barrier 33 kcal/mol, ΔE 2 kcal/mol
* CC/C(N)=N\C(=O)CCl.O, barrier 43 kcal/mol, ΔE 2 kcal/mol  (loss of water)

* * *

Start: COC(C)(F)NC=S
* COC(C)(F)/N=C/S, barrier 37 kcal/mol, ΔE 8 kcal/mol  ([1,3] hydrogen shift)
* CO/C(C)=N/C=S.F, barrier 42 kcal/mol, ΔE 15 kcal/mol  (loss of hydrogen fluoride)
* CO/C(C)=N\C=S.F, barrier 46 kcal/mol, ΔE 20 kcal/mol  (loss of hydrogen fluoride)
* C=C(NC=S)OC.F, barrier 49 kcal/mol, ΔE 20 kcal/mol  (loss of hydrogen fluoride)
* C/C(F)=N\C=S.CO, barrier 57 kcal/mol, ΔE 27 kcal/mol  (loss of methanol)
* C=C(F)OC.N=CS, barrier 58 kcal/mol, ΔE 38 kcal/mol
* COC(C)(F)SC=N, barrier 63 kcal/mol, ΔE 14 kcal/mol  ([1,3] shift of a group)
* CC(=O)F.CSC=N, barrier 70 kcal/mol, ΔE 2 kcal/mol
* C.CO/C(F)=N/C=S, barrier 104 kcal/mol, ΔE 25 kcal/mol  (loss of methane)